Loss of ethylene, calculated reaction energy and barrier (gas phase, electronic energies; products apart; closed-shell steps only; ±0.6 kcal/mol)

(reaction energy, barrier; kcal/mol)
CCS/C(C)=C(/C)CN | C=C.CC(=S)C(C)CN | +21.7 | 46.7
CCC1(C)[SH+][BH2-]C1=O | C=C.CC1=C(O)[BH2-][SH+]1 | +34.5 | 62.8
CCC1[SiH2]NC(N)=C1C | C=C.CC1=C[SiH2]NC1N | +28.2 | 63.2
CCC(F)(P)C(=O)S | C=C.O/C(S)=C(/F)P | +45.8 | 67.0
CCCNCC | C=C.CCCN | +20.5 | 69.7
CCSCC(C)OC | C=C.COC(C)CS | +23.2 | 76.7